Lowest calculated barriers found (electronic energies, gas phase; reactants and products apart; closed-shell steps only; from a machine-learned potential)

reaction, reaction energy, barrier (kcal/mol)
FCN1CC1P.NNC(N)=C=O -> N=C(NN)[C@@H](O)P[C@H]1CN1CF | -41.5 ± 0.9 | 20.7 ± 0.9
ON1CCOC1 -> [O-][NH+]1CCOC1 | 19.9 ± 0.4 | 49.3 ± 0.4
ON1CCOC1 -> C1=NCCO1.O | -34.6 ± 0.4 | 58.3 ± 0.4
ON1CCOC1 -> C1=NCOC1.O | -26.8 ± 0.4 | 58.5 ± 0.4
ON1CCOC1 -> OC1NCCO1 | -41.0 ± 0.4 | 68.1 ± 0.4
ON1CCOC1 -> OCN1CCO1 | 16.0 ± 0.4 | 82.1 ± 0.6
ON1CCOC1 -> OC1COCN1 | -36.3 ± 0.4 | 83.7 ± 0.4
CC[C@@]1(C)C(C)=C[C@@H]1O -> CC/C(C)=C(C)/C=C/O | -8.3 ± 0.4 | 31.1 ± 0.4
CC[C@@]1(C)C(C)=C[C@@H]1O -> CC/C(C)=C(C)\C=C/O | -8.0 ± 0.4 | 44.1 ± 0.4
CC[C@@]1(C)C(C)=C[C@@H]1O -> C=C(C)C(C)(C=O)CC | -13.7 ± 0.4 | 73.7 ± 0.4
CC[C@@]1(C)C(C)=C[C@@H]1O -> CC[C@@]1(C)[C@@H](C)[C@@H]2O[C@@H]21 | 15.0 ± 0.4 | 77.7 ± 0.4